Calculated reactions (gas phase, electronic energies; closed-shell steps only; ±0.5 kcal/mol)

C/C(F)=C(/Br)CO
  C=C(F)C(=C)Br.O   barrier 65 kcal/mol  (loss of water)
  C[C@H](F)[C@H](Br)C=O   barrier 73 kcal/mol
  Br.C/C(F)=C/C=O   barrier 74 kcal/mol  (loss of hydrogen bromide)
  C=C=C(Br)CO.F   barrier 77 kcal/mol  (loss of hydrogen fluoride)
  Br.CC(F)=C=CO   barrier 78 kcal/mol  (loss of hydrogen bromide)
  C[C@H](F)[C@]1(Br)CO1   barrier 80 kcal/mol
  C/C(F)=C/Br.C=O   barrier 82 kcal/mol  (loss of formaldehyde)
  C/C(CO)=C(\F)Br   barrier 107 kcal/mol